Isomers, calculated energies in kJ/mol (gas phase, electronic energies; best shapes found)

N#[N+][P-]C1CO1  0
N=N/P=C\C=O  22 ± 2
N=NP1[C@H]2O[C@H]21  201 ± 2

NC(=O)S  0
NC(O)=S  4 ± 1
N=C(O)S  63 ± 1

CCC(F)C(=O)N(C)O  0
CN(O)[C@H]1OCC[C@H]1F  69 ± 3
CC[C@H](F)[C@@]1(O)ON1C  84 ± 3
CCC(F)C(=O)[NH+](C)[O-]  119 ± 3

CC(=N)CNC(C)=O  0
C/C(N)=C/N=C(/C)O  54 ± 2
CC(=O)/N=C\C(C)N  66 ± 2
CC(=N)/C=N\C(C)O  120 ± 2